Calculated reaction path (gas phase, no zero-point energy; ±3 kJ/mol)

C=C1CNCC2=C1C2 → C=C=C1CC1=C.C=N (retro-[4+2] cycloaddition)

Start (Å)
C -0.772 -2.097 -1.020
C -0.262 -0.978 -0.497
C 1.196 -0.811 -0.078
N 1.740 0.546 -0.197
C 0.977 1.561 0.536
C -0.474 1.336 0.294
C -0.990 0.234 -0.185
C -1.888 1.032 0.728
H -0.146 -2.959 -1.210
H -1.822 -2.171 -1.262
H 1.275 -1.094 0.975
H 1.837 -1.486 -0.644
H 1.761 0.804 -1.175
H 1.185 1.473 1.606
H 1.323 2.545 0.223
H -2.080 0.667 1.735
H -2.700 1.611 0.304

Saddle point (Å), 234 kJ/mol above the start
C -0.699 -1.772 -1.670
C -0.628 -0.814 -0.763
C 1.072 -0.974 0.470
N 1.788 0.134 0.601
C 0.697 1.943 0.228
C -0.590 1.496 0.194
C -1.148 0.330 -0.265
C -1.600 0.856 1.080
H 0.015 -2.582 -1.700
H -1.486 -1.769 -2.412
H 0.518 -1.304 1.341
H 1.388 -1.744 -0.225
H 2.401 0.225 -0.208
H 1.062 2.528 1.058
H 1.235 2.037 -0.705
H -1.274 0.333 1.976
H -2.589 1.289 1.128

Product (Å), +122 kJ/mol from the start
C -1.407 -1.775 -1.983
C -1.165 -0.749 -1.208
C 1.609 -1.470 1.300
N 1.631 -0.409 2.000
C 0.742 2.325 -0.461
C -0.197 1.449 -0.135
C -0.925 0.268 -0.444
C -1.231 1.005 0.833
H -0.877 -2.709 -1.851
H -2.142 -1.715 -2.774
H 1.498 -2.425 1.804
H 1.692 -1.486 0.213
H 1.735 0.405 1.393
H 0.961 3.166 0.182
H 1.300 2.223 -1.381
H -0.902 0.548 1.759
H -2.161 1.559 0.882

Bond lengths, start to saddle to product (Å; atoms in order): C2-C3 1.53, 2.11, 3.81; N4-C5 1.47, 2.14, 3.78